Lowest calculated barriers found (gas phase, no zero-point energy; relative to the pair in contact; products in contact; machine-learned potential)

{
  "reactant": "C=[NH2+].CC(=O)CCN=C=N",
  "reactions_kcal_mol": [
    {
      "product": "C=N.CC(=O)CCN=C=[NH2+]",
      "reaction_energy": 1.2,
      "barrier": 1.9,
      "error": 0.7,
      "type": "hydrogen transfer between molecules"
    },
    {
      "product": "C/C(O)=C/CNC#[NH+].C=N",
      "reaction_energy": 14.2,
      "barrier": 54.4,
      "error": 0.7
    }
  ]
}

* * *

{
  "reactant": "N=C=NCc1ccc(Cl)cc1.[NH4+]",
  "reactions_kcal_mol": [
    {
      "product": "N.[NH+]#CNCc1ccc(Cl)cc1",
      "reaction_energy": 1.1,
      "barrier": 1.7,
      "error": 0.8,
      "type": "hydrogen transfer between molecules"
    }
  ]
}

* * *

{
  "reactant": "C[S-].N=C=NCCN",
  "reactions_kcal_mol": [
    {
      "product": "CS.[N-]=C=NCCN",
      "reaction_energy": -3.8,
      "barrier": 0.4,
      "error": 0.6,
      "type": "hydrogen transfer between molecules"
    },
    {
      "product": "C=CN.CS.N#C[NH-]",
      "reaction_energy": 1.4,
      "barrier": 41.4,
      "error": 0.6,
      "type": "loss of methanethiol"
    },
    {
      "product": "CSCCN=C=[N-].N",
      "reaction_energy": -11.1,
      "barrier": 59.0,
      "error": 0.6
    },
    {
      "product": "CSCCN.N#C[NH-]",
      "reaction_energy": -9.1,
      "barrier": 59.7,
      "error": 0.6,
      "type": "substitution at carbon"
    }
  ]
}

* * *

{
  "reactant": "COCC1=CC(=O)NC1=O.C[S-]",
  "reactions_kcal_mol": [
    {
      "product": "COCC1=CC([O-])=NC1=O.CS",
      "reaction_energy": -4.7,
      "barrier": 0.7,
      "error": 0.8,
      "type": "hydrogen transfer between molecules"
    }
  ]
}

* * *

{
  "reactant": "N=C=NCCN.[CH2-]C#N",
  "reactions_kcal_mol": [
    {
      "product": "N#CC/C([NH-])=N/CCN",
      "reaction_energy": -24.8,
      "barrier": 13.1,
      "error": 0.7,
      "type": "addition"
    },
    {
      "product": "N#CC/C([NH-])=N\\CCN",
      "reaction_energy": -19.6,
      "barrier": 15.3,
      "error": 0.7,
      "type": "addition"
    },
    {
      "product": "N#CCN.[CH2-]CN=C=N",
      "reaction_energy": 30.1,
      "barrier": 68.8,
      "error": 0.9,
      "type": "substitution at nitrogen"
    }
  ]
}

* * *

{
  "reactant": "COc1ccc(C2=CC(=O)NC2=O)cc1.C[S-]",
  "reactions_kcal_mol": [
    {
      "product": "COc1ccc(C2=CC([O-])=NC2=O)cc1.CS",
      "reaction_energy": -5.1,
      "barrier": 1.9,
      "error": 1.2,
      "type": "hydrogen transfer between molecules"
    }
  ]
}

* * *

{
  "reactant": "C=C[O-].CC#CCN=C=N",
  "reactions_kcal_mol": [
    {
      "product": "C=CO/C([NH-])=N\\CC#CC",
      "reaction_energy": -4.1,
      "barrier": 9.6,
      "error": 0.7,
      "type": "addition"
    },
    {
      "product": "C=COCC#CC.N#C[NH-]",
      "reaction_energy": -0.8,
      "barrier": 63.2,
      "error": 0.7,
      "type": "substitution at carbon"
    }
  ]
}

* * *

{
  "reactant": "NCC1=CC(=O)NC1=O.[NH4+]",
  "reactions_kcal_mol": [
    {
      "product": "N.[NH3+]CC1=CC(=O)NC1=O",
      "reaction_energy": 3.4,
      "barrier": 4.1,
      "error": 0.7,
      "type": "hydrogen transfer between molecules"
    }
  ]
}

* * *

{
  "reactant": "O=C1C=CC(=O)N1.[O-]O",
  "reactions_kcal_mol": [
    {
      "product": "O=C1C=C=C([O-])N1.OO",
      "reaction_energy": -3.5,
      "barrier": 1.3,
      "error": 0.7,
      "type": "hydrogen transfer between molecules"
    }
  ]
}

* * *

{
  "reactant": "C=[O+]C.CCCN=C=N",
  "reactions_kcal_mol": [
    {
      "product": "C=O.CCCN=C=[NH+]C",
      "reaction_energy": -30.9,
      "barrier": 5.5,
      "error": 0.6,
      "type": "substitution at carbon"
    }
  ]
}

* * *

{
  "reactant": "C=[O+]C.CN=C=N",
  "reactions_kcal_mol": [
    {
      "product": "C=O.CN=C=[NH+]C",
      "reaction_energy": -29.0,
      "barrier": 5.9,
      "error": 0.5,
      "type": "substitution at carbon"
    }
  ]
}

* * *

{
  "reactant": "CC(=O)CN=C=N.[NH4+]",
  "reactions_kcal_mol": [
    {
      "product": "CC(=O)CNC#[NH+].N",
      "reaction_energy": 1.3,
      "barrier": 1.8,
      "error": 0.6,
      "type": "hydrogen transfer between molecules"
    }
  ]
}